[R]C1CO1 with water: calculated barriers for 8 substituents R (gas phase, no zero-point energy; relative to separate molecules; closed-shell steps only; lowest routes found)

R = fluoromethyl: FCC1CO1.O → OCC(O)CF

barrier, kcal/mol
O.c1coc(C2CO2)c1 → OCC(O)c1ccco1: 39.5 ± 0.4
CC1CO1.O → CC(O)CO: 47.9 ± 0.3
FCC1CO1.O → OCC(O)CF: 48.8 ± 0.4
NCC1CO1.O → NCC(O)CO: 49.9 ± 0.4
C#CCC1CO1.O → C#CCC(O)CO: 50.6 ± 0.3
C1CO1.O → OCCO: 50.9 ± 0.2
ClC1CO1.O → OCC(O)Cl: 51.5 ± 0.4
FC(F)(F)C1CO1.O → OCC(O)C(F)(F)F: 55.9 ± 0.6